Calculated relative energies of isomers, kJ/mol (gas phase, no zero-point energy; best shapes found; ±2 kJ/mol)

isomer,energy
C=C1COC(=O)CC(OC(F)(F)F)C1,0
C=C(C)COC(=O)/C=C\OC(F)(F)F,61
C=C(C)CO/C(=C/C=O)OC(F)(F)F,125
C=C(C)COC(O)=C=COC(F)(F)F,227

---

isomer,energy
CC1CC(=O)N=C1Br,0
CC(C)=C(Br)N=C=O,27
CC1(C)C(=O)N=C1Br,95
C=C(C)/C(Br)=N\C=O,104
CC(C)=C=NC(=O)Br,114